Calculated reactions and barriers (gas phase, electronic energies; relative to separate molecules; products apart, ions in contact; closed-shell steps only; from a machine-learned potential)

C/[N:2]=C/P.C[SiH:1](C)CO → C[Si:1](C)(CO)[NH+:2](C)[CH-]P (addition): broken Si1-H3; formed Si1-N2, H3-N2; barrier 41.5 ± 0.6 kcal/mol, energy change 13.5 ± 0.6 kcal/mol

C/N=[CH:2]/[PH2:3].C[SiH](C)C[OH:1] → CN=[CH2:2].C[SiH](C)C[O:1][PH2:3] (exchange): broken O1-H4, C2-P3; formed O1-P3, H4-C2; barrier 64.2 ± 0.6 kcal/mol, energy change -3.0 ± 0.6 kcal/mol

C/N=[CH:3]/P.C[SiH:1](C)[CH2:2]O → C/N=[C:3](/P)[SiH:1](C)C.O[CH3:2] (exchange): broken Si1-C2, C3-H4; formed Si1-C3, C2-H4; barrier 80.9 ± 0.6 kcal/mol, energy change -0.7 ± 0.6 kcal/mol

---

Br[SiH2:1]C=C1[CH2:2][CH2:3]1 → Br/[SiH:1]=C/C([CH3:2])=[CH2:3] (rearrangement): broken Si1-H4, C2-C3; formed C2-H4; barrier 47.9 ± 2.0 kcal/mol, energy change 0.2 ± 0.4 kcal/mol

C(=C1[CH2:3][CH2:4]1)[SiH2:2][Br:1] → C(C([CH2:3][Br:1])=[CH2:4])=[SiH2:2] (rearrangement): broken Br1-Si2, C3-C4; formed Br1-C3; barrier 51.4 ± 0.4 kcal/mol, energy change 33.5 ± 0.5 kcal/mol

C([SiH2:2][Br:1])=[C:3]1CC1 → C(=[SiH2:2])[C:3]1([Br:1])CC1 ([1,3] shift of a group): broken Br1-Si2; formed Br1-C3; barrier 67.8 ± 0.4 kcal/mol, energy change 45.8 ± 0.4 kcal/mol

Br[SiH2]C=[C:1]1[CH2:2][CH2:3]1 → Br[SiH2]/C=[CH:1]\[CH:3]=[CH2:2] (rearrangement): broken C1-C2, C3-H4; formed C1-H4; barrier 75.6 ± 0.4 kcal/mol, energy change -17.5 ± 0.4 kcal/mol

C1C[C:4]1=[CH:3][SiH2:2][Br:1] → C1C[C:4]12[SiH2:2][CH:3]2[Br:1] (rearrangement): broken Br1-Si2; formed Br1-C3, Si2-C4; barrier 80.9 ± 0.4 kcal/mol, energy change 40.7 ± 0.5 kcal/mol

Br[SiH2]C=[C:1]1[CH2:2][CH2:3]1 → Br[SiH2]C=[C:1]=[CH:2][CH3:3] (rearrangement): broken C1-C3, C2-H4; formed C3-H4; barrier 99.8 ± 0.4 kcal/mol, energy change -8.5 ± 0.4 kcal/mol

---

Br/[CH:4]=C\N[OH:3].CC1(Br)C(=[CH2:1])[NH:2]1 → Br[CH2:4]/C=[NH+]/[O-:3].CC1(Br)C([CH3:1])=[N:2]1 (exchange): broken N2-H5, O3-H6; formed C1-H6, H5-C4; barrier 18.0 ± 0.9 kcal/mol, energy change -10.4 ± 0.8 kcal/mol

CC1(Br)C(=[CH2:1])[NH:2]1.ON/[CH:3]=[CH:4]\Br → C[C@@]1(Br)C([CH2:1][C@@H:4](Br)[CH2:3]NO)=[N:2]1 (addition): broken N2-H5; formed C1-C4, H5-C3; barrier 38.1 ± 0.8 kcal/mol, energy change -32.3 ± 0.8 kcal/mol

C[C:3]1(Br)C(=[CH2:1])[NH:2]1.ON/[CH:4]=[CH:5]\Br → C[C@:3]1(Br)C(=[NH:2])[CH2:1][C@H:4](NO)[C@@H:5]1Br (two become one): broken N2-C3; formed C1-C4, C3-C5; barrier 38.4 ± 0.8 kcal/mol, energy change -69.5 ± 0.8 kcal/mol

CC1(Br)N[C:2]1=[CH2:1].O[NH:3]/C=[CH:4]\Br → C[C@]1(Br)N[C@@:2]1([CH3:1])[C@H:4](Br)/C=[N:3]\O (addition): broken N3-H5; formed C1-H5, C2-C4; barrier 40.3 ± 0.8 kcal/mol, energy change -46.5 ± 0.8 kcal/mol

Br/C=C\N[OH:3].CC1(Br)N[C:2]1=[CH2:1] → C[C@]1(Br)N[C@@:2]1([CH3:1])[O:3]N/C=C\Br (addition): broken O3-H4; formed C1-H4, C2-O3; barrier 46.7 ± 0.8 kcal/mol, energy change -30.8 ± 0.8 kcal/mol

---

[O-]/C([CH3:1])=[CH:2]\OB(O)O → [O-]C(=[CH2:1])[CH2:2]OB(O)O ([1,3] hydrogen shift): broken C1-H3; formed C2-H3; barrier 63.3 ± 0.6 kcal/mol, energy change -0.3 ± 0.6 kcal/mol

[O-]/[C:2]([CH3:1])=[CH:3]\[O:4]B(O)O → OB(O)[OH:4].[O-][C:2]#[C:3][CH3:1] (fragmentation): broken C1-C2, C3-O4, C3-H5; formed C1-C3, O4-H5; barrier 78.9 ± 0.6 kcal/mol, energy change 7.2 ± 0.6 kcal/mol